Computed reactions, easiest found (electronic energies, gas phase; products apart; ±0.3 kcal/mol)

# C=CC(CO)C(C)C
  C/C=C/C(C)C.C=O   ΔE 17.4 kcal/mol; Ea = 44.6 kcal/mol
  C/C=C\C(C)C.C=O   ΔE 18.6 kcal/mol; Ea = 48.8 kcal/mol
  CC(C)[C@@H]1CO[C@H]1C   ΔE 4.6 kcal/mol; Ea = 67.8 kcal/mol
  C=CC(=C)C(C)C.O   ΔE 8.0 kcal/mol; Ea = 71.5 kcal/mol
  CC(C)C1CCOC1   ΔE -8.8 kcal/mol; Ea = 76.0 kcal/mol
  C=CCC(C)C.C=O   ΔE 19.4 kcal/mol; Ea = 93.5 kcal/mol
  C[C@@H]1CCC[C@H]1CO   ΔE -15.1 kcal/mol; Ea = 107.2 kcal/mol